Calculated reactions, lowest barriers found (electronic energies, gas phase; ±0.6 kcal/mol)

# C#CC([BH2-]C)C=[N+](C)C

| product | barrier (kcal/mol) | reaction energy (kcal/mol) | kind |
|---|---|---|---|
| C#CC(BC)CN(C)C | 3.7 | -13.3 | [1,3] hydrogen shift |